Lowest calculated barriers found (electronic energies, gas phase; products apart; machine-learned potential)

{"reactant": "CS[C@@]1([C@@H](C)C=O)CS[C@@H]1[SiH3]", "reactions_kcal_mol": [{"product": "CS[C@@]12CS[C@@H]1[SiH2]OC[C@@H]2C", "barrier": 37.0, "reaction_energy": -40.5, "error": 0.8}, {"product": "C/C(C=O)=C1\\CSC1[SiH3].CS", "barrier": 55.3, "reaction_energy": 14.4, "error": 0.8, "type": "loss of methanethiol"}, {"product": "C=C(SC)C(C)C=O.[SiH3]C=S", "barrier": 66.4, "reaction_energy": 24.6, "error": 2.2, "type": "retro-[2+2] cycloaddition"}, {"product": "C=C[C@]1(SC)CS[C@@H]1[SiH3].C=O", "barrier": 80.2, "reaction_energy": 30.5, "error": 0.8, "type": "loss of formaldehyde"}]}